Lowest calculated barriers found (gas phase, no zero-point energy; products apart; closed-shell steps only; from a machine-learned potential)

NP1OCCCC1O
  N=PC(O)CCCO   barrier 55.5 ± 0.6 kcal/mol   ΔE = 33.9 ± 0.6 kcal/mol
  NP(O)C1CCCO1   barrier 72.5 ± 0.6 kcal/mol   ΔE = -1.6 ± 0.6 kcal/mol
  N/P=C(\O)CCCO   barrier 75.8 ± 0.6 kcal/mol   ΔE = 26.5 ± 0.6 kcal/mol
  C=CCC(O)P(N)O   barrier 78.6 ± 0.6 kcal/mol   ΔE = 7.9 ± 0.6 kcal/mol
  NPC(O)CCC=O   barrier 79.3 ± 0.6 kcal/mol   ΔE = 25.3 ± 0.6 kcal/mol
  N=POCCCCO   barrier 81.7 ± 0.6 kcal/mol   ΔE = 14.8 ± 0.6 kcal/mol
  CCCOP(=[NH2+])=C[O-]   barrier 89.8 ± 0.6 kcal/mol   ΔE = 12.1 ± 0.6 kcal/mol

---

C/C=C/SCC(=O)[SiH2]C
  C=C(OC(C)C=S)[SiH2]C   barrier 38.1 ± 0.7 kcal/mol   ΔE = 12.9 ± 0.6 kcal/mol
  C[SiH2][C@H]1SCC(=O)[C@H]1C   barrier 51.1 ± 2.1 kcal/mol   ΔE = -24.4 ± 0.6 kcal/mol
  CCC1O/C(=[SiH]\C)CS1   barrier 51.3 ± 0.7 kcal/mol   ΔE = 18.2 ± 0.7 kcal/mol
  C=C(O)[SiH2]C.CC=C=S   barrier 53.2 ± 0.7 kcal/mol   ΔE = 29.9 ± 0.6 kcal/mol
  CC[C@H]1SCC(=O)[Si@@H]1C   barrier 54.7 ± 0.7 kcal/mol   ΔE = -22.3 ± 0.6 kcal/mol
  C/[SiH]=C1/CSCC(C)O1   barrier 58.2 ± 0.7 kcal/mol   ΔE = 16.7 ± 0.7 kcal/mol
  C/C=C/S/C=C(/O)[SiH2]C   barrier 65.3 ± 0.6 kcal/mol   ΔE = 6.3 ± 0.6 kcal/mol

---

CC1=NNCC1(C)Br
  Br.Cc1c[nH]nc1C   barrier 25.9 ± 0.6 kcal/mol   ΔE = -5.3 ± 0.6 kcal/mol
  CC1=NNCC1CBr   barrier 63.9 ± 0.6 kcal/mol   ΔE = 3.0 ± 0.6 kcal/mol
  CC1=[NH+][N-]CC1(C)Br   barrier 65.3 ± 0.6 kcal/mol   ΔE = 21.1 ± 0.6 kcal/mol
  C=C1NNCC1(C)Br   barrier 78.5 ± 0.6 kcal/mol   ΔE = 16.8 ± 0.6 kcal/mol

---

CNc1n[nH]c(=O)o1
  CNC(=O)NN=C=O   barrier 59.8 ± 0.6 kcal/mol   ΔE = 9.7 ± 0.6 kcal/mol
  C/N=c1/[nH][nH]c(=O)o1   barrier 63.7 ± 0.6 kcal/mol   ΔE = 12.2 ± 0.6 kcal/mol
  CN=C=NNC(=O)O   barrier 63.8 ± 0.6 kcal/mol   ΔE = 23.1 ± 0.6 kcal/mol
  CNc1nnc(O)o1   barrier 65.0 ± 0.6 kcal/mol   ΔE = 15.4 ± 0.6 kcal/mol
  CNC(=O)/N=N\C=O   barrier 71.8 ± 0.6 kcal/mol   ΔE = 31.5 ± 0.6 kcal/mol